Computed reactions, easiest found (gas phase, no zero-point energy; reactants and products apart; closed-shell steps only; ±0.6 kcal/mol)

{
  "reactant": "CC(O)PN.O=CSC#CF",
  "reactions_kcal_mol": [
    {
      "product": "CC(O)P[NH2+]/C(F)=[C-]/SC=O",
      "barrier": 20,
      "reaction_energy": -1,
      "type": "addition"
    },
    {
      "product": "CC(O)P(N)OCSC#CF",
      "barrier": 36,
      "reaction_energy": -27,
      "type": "addition"
    },
    {
      "product": "C[C@H](O)PN[C@@H](O)SC#CF",
      "barrier": 40,
      "reaction_energy": -7,
      "type": "addition"
    }
  ]
}

{
  "reactant": "O=C1CNSN1.SCBr",
  "reactions_kcal_mol": [
    {
      "product": "OC1(SCBr)CNSN1",
      "barrier": 26,
      "reaction_energy": -2,
      "type": "addition"
    },
    {
      "product": "CNSNC(=O)SCBr",
      "barrier": 65,
      "reaction_energy": -21
    }
  ]
}

{
  "reactant": "CCN(N)CSC",
  "reactions_kcal_mol": [
    {
      "product": "CC/N=C/SC.N",
      "barrier": 73,
      "reaction_energy": -15,
      "type": "loss of ammonia"
    },
    {
      "product": "C/C=N\\CSC.N",
      "barrier": 80,
      "reaction_energy": -8,
      "type": "loss of ammonia"
    }
  ]
}

{
  "reactant": "CNOC1=CC1.O/C=C\\C(F)=S",
  "reactions_kcal_mol": [
    {
      "product": "CNOC1(O/C=C\\C(F)=S)CC1",
      "barrier": 18,
      "reaction_energy": -38,
      "type": "addition"
    },
    {
      "product": "CNO[C@]12C[C@H]1SC(F)=C[C@H]2O",
      "barrier": 22,
      "reaction_energy": -51,
      "type": "[4+2] cycloaddition"
    }
  ]
}

{
  "reactant": "C=C(NO)C([SiH3])CCC",
  "reactions_kcal_mol": [
    {
      "product": "CCCC([SiH3])C(=N)CO",
      "barrier": 48,
      "reaction_energy": -39,
      "type": "[1,3] shift of a group"
    },
    {
      "product": "CCC/C=C1\\CN1.O[SiH3]",
      "barrier": 50,
      "reaction_energy": -18
    },
    {
      "product": "CCCC([SiH3])/C(C)=N\\O",
      "barrier": 51,
      "reaction_energy": -16,
      "type": "[1,3] hydrogen shift"
    },
    {
      "product": "C=C=NO.CCCC[SiH3]",
      "barrier": 97,
      "reaction_energy": 28
    }
  ]
}

{
  "reactant": "C=N/C(CCOC)=N\\P",
  "reactions_kcal_mol": [
    {
      "product": "C/N=C(/CCOC)N=P",
      "barrier": 20,
      "reaction_energy": 4,
      "type": "[1,5] hydrogen shift"
    },
    {
      "product": "COCCC1=NCN1P",
      "barrier": 47,
      "reaction_energy": 7,
      "type": "ring closure (ring of 4)"
    },
    {
      "product": "C=COC.CN=C=NP",
      "barrier": 52,
      "reaction_energy": 17
    },
    {
      "product": "C=N/C(=C\\COC)NP",
      "barrier": 66,
      "reaction_energy": 3,
      "type": "[1,3] hydrogen shift"
    }
  ]
}